[R]C1=CC(=O)OC1=O with hydrogen sulfide (addition): calculated barriers against R (electronic energies, gas phase; relative to separate molecules; lowest routes found; ±0.8 kcal/mol)

R = propynyl: CC#CC1=CC(=O)OC1=O.S → CC#CC1=CC(O)(S)OC1=O

| R | barrier (kcal/mol) | reaction energy (kcal/mol) |
|---|---|---|
| cyclopropyl | 37 | 0 |
| oxiranyl | 36 | -1 |
| chloro | 38 | -1 |
| cyanomethyl | 39 | -2 |
| chloromethyl | 38 | -1 |
| 4-fluorophenyl | 37 | 0 |
| H | 37 | -1 |
| propynyl | 37 | 0 |
| 2-oxopropyl | 38 | 0 |